Computed activation energies (gas phase, no zero-point energy; ±0.4 kcal/mol)

Reactant: F/C(C[SiH3])=N\S
Product: C=C=NS.F[SiH3]
Barrier: 33.4 kcal/mol

Reactant: F/C(C[SiH3])=N\S
Product: F.[SiH3]C=C=NS
Barrier: 57.6 kcal/mol

Reactant: F/C(C[SiH3])=N\S
Product: F/C(=C/[SiH3])NS
Barrier: 64.1 kcal/mol